Isomers, calculated energies in kcal/mol (gas phase, no zero-point energy; best shapes found; machine-learned potential, ±0.6 kcal/mol)

isomer,energy
CN1CC(C=O)C1=O,0
CN(C=O)CC=C=O,3
C=C/C(=N/C)OC=O,6
CN1CC=C1OC=O,28
CN1C/C1=C/OC=O,40

isomer,energy
N#CC1=CCCCC=N1,0
N#CC1=NC=CCCC1,1
N#C[C@@]12CC[C@@H]1CC=N2,2
N#CC1CCC=CC=N1,2
C=C(C#N)/N=C\C=C/C,17
C=C(C#N)/N=C\C1CC1,25
N#C[C@@]12CCC[C@H]1C=N2,44

isomer,energy
CN1CN(O)CC1F,0
C=NC(F)CN(C)O,11
CC(F)N(C)CN=O,16

isomer,energy
CCCC(O)(P)C#N,0
CCCC(=P)/C=N/O,34
CCC/C(P)=C\N=O,51
CCCC(P)=C=NO,53

isomer,energy
CC=C=CC(=O)CP,0
CC=C=C=C(O)CP,19
C/C=C1/[C-]=C(O)C[PH2+]1,43

isomer,energy
C=C1OCC1C(C)=N,0
C=C(N)C1COC1=C,2
C=C1N[C@@]2(C)OC[C@@H]12,9
C#CC(CO)C(=C)N,11
C#COC/C=C(/C)N,25